Calculated reactions (gas phase, electronic energies; relative to separate molecules)

**C/C(S)=C(\F)SC(C)C**

| product | barrier (eV) |
|---|---|
| C=CC.CC(S)C(F)=S | 1.99 ± 0.03 |
| CC(=S)C(F)=S.CCC | 2.46 ± 0.09 |

---

**C/C=C/C1=CN1.N/N=C(/O)CCl**

| product | barrier (eV) |
|---|---|
| C/C=C/C1(O/C(CCl)=N/N)[CH-][NH2+]1 | 0.57 ± 0.04 |
| CCC(C1=CN1)N(N)C(=O)CCl | 1.34 ± 0.04 |
| C=C[C@H](C1=CN1)[C@](O)(CCl)NN | 1.68 ± 0.04 |

---

**CN1[C@H](O)[C@]1(O)S**

| product | barrier (eV) |
|---|---|
| CNC(O)C(O)=S | 1.08 ± 0.02 |
| CN1C(=O)C1O.S | 1.56 ± 0.02 |
| C/N=C(\O)C=O.S | 1.68 ± 0.02 |
| CNC(O)C(=O)S | 1.73 ± 0.02 |
| CNC(O)(S)C=O | 1.89 ± 0.02 |
| CN(CO)C(=O)S | 2.32 ± 0.02 |
| O.[CH]N(C)C(O)=S | 2.56 ± 0.02 |

---

**BC.CC=N**

| product | barrier (eV) |
|---|---|
| CBCC=N.[H][H] | 1.11 ± 0.02 |
| BCC=N.C | 1.43 ± 0.02 |

---

**OCSC[SiH](Br)CO**

| product | barrier (eV) |
|---|---|
| OCS[SiH](CO)CBr | 2.08 ± 0.02 |
| C=O.OC[SiH](Br)CS | 2.26 ± 0.02 |
| CSCO[SiH](Br)CO | 2.32 ± 0.02 |
| OCSC[Si]1(Br)CO1.[H][H] | 2.71 ± 0.03 |
| OC[SiH](Br)CCSO | 3.88 ± 0.02 |
| C=O.OCSC[SiH2]Br | 4.12 ± 0.02 |

---

**CNC.N=CCF**

| product | barrier (eV) |
|---|---|
| CN(C)C(N)CF | 1.38 ± 0.02 |
| CF.CN(C)C=N | 2.86 ± 0.02 |
| CNC(CF)NC | 3.25 ± 0.02 |

---

**OCC1(O)N=CN=N1**

| product | barrier (eV) |
|---|---|
| OCn1ncnc1O | 0.94 ± 0.03 |
| OCn1cnnc1O | 1.27 ± 0.02 |
| [N-]=[N+]=C/N=C(\O)CO | 1.73 ± 0.09 |

---

**C=C(C)C=N.C=COC**

| product | barrier (eV) |
|---|---|
| COC1CCC(C)=CN1 | 1.14 ± 0.03 |
| COC1CNC=C(C)C1 | 1.50 ± 0.03 |

---

**C[C@H](CO)C(=O)O[C@H](Cl)CBr**

| product | barrier (eV) |
|---|---|
| C/C=C(/O)OC(Cl)CBr.C=O | 1.99 ± 0.03 |
| CC(CO)C(=O)O/C=C/Br.Cl | 2.09 ± 0.03 |
| CC(CO)C(=O)O/C=C\Br.Cl | 2.39 ± 0.03 |
| CC(CO)C(=O)O.Cl/C=C\Br | 2.53 ± 0.03 |
| C=C(C)C(=O)OC(Cl)CBr.O | 2.84 ± 0.03 |
| Br.C=C(Cl)OC(=O)C(C)CO | 3.15 ± 0.03 |
| CC(CO)C(=O)O.Cl/C=C/Br | 3.32 ± 0.03 |

---

**C[Si]1(F)C=N1.O=C(O)C#CF**

| product | barrier (eV) |
|---|---|
| C[Si]1(F)C=[N+]1C(F)=C=C([O-])O | 0.34 ± 0.03 |
| C=N[Si](C)(F)OC(=O)C#CF | 0.74 ± 0.03 |
| OC(O)=C=C(F)C[Si]1(F)C=N1 | 2.29 ± 0.03 |

---

**C#N.N=Cc1ccc(N)cc1**

| product | barrier (eV) |
|---|---|
| NC1=CC2N=CNC=C2C=C1 | 1.42 ± 0.03 |
| N=CC1=CC(C=N)C(=N)C=C1 | 1.74 ± 0.03 |
| C=NC1C=C(C=N)C=CC1=N | 2.51 ± 0.04 |

---

**CNC.N=C[SiH3]**

| product | barrier (eV) |
|---|---|
| CN(C)C(N)[SiH3] | 1.46 ± 0.02 |
| CN(C)[SiH2]C=N.[H][H] | 1.57 ± 0.02 |
| C=N.CN(C)[SiH3] | 1.64 ± 0.02 |